Easiest computed reactions found for C#CS, by partner (gas phase, no zero-point energy; relative to separate molecules; products apart, ions in contact)

| partner | products | barrier (kcal/mol) | reaction energy (kcal/mol) |
|---|---|---|---|
| hydrazine | C#C[S-].N[NH3+] | 5 ± 1 | -2 ± 1 |
| dimethylborane | C[B-](C)=CC=[SH+] | 6 ± 1 | -54 ± 1 |
| diazomethane | SC1=CCN=N1 | 12 ± 1 | -56 ± 1 |
| vinyl alcohol | C=C=S.CC=O | 13 ± 1 | -25 ± 1 |
| isoprene | C=C(C)C(C)C=C=S | 16 ± 1 | -38 ± 1 |
| 1,3-butadiene | C=CC(C)C=C=S | 17 ± 1 | -37 ± 1 |
| dimethylamine | [CH-]=C(S)[NH+](C)C | 26 ± 1 | +18 ± 1 |
| hydroxylamine | C=C=S.NO | 31 ± 1 | -16 ± 1 |
| pyridine | S=C=CC1C=CN=CC1 | 34 ± 1 | -6 ± 1 |
| ammonia | [CH-]=C([NH3+])S | 37 ± 1 | +32 ± 1 |
| methanethiol | CSC[C]S | 39 ± 1 | +6 ± 1 |
| silane | C#CS[SiH3].[H][H] | 44 ± 1 | -10 ± 1 |
| phosphine | C=C(P)S | 45 ± 2 | -41 ± 1 |